Easiest reactions found, calculated (gas phase, electronic energies; reactants and products apart; closed-shell steps only; machine-learned potential)

From CC(C)C(C)OS(C)(=O)=O.CN
* CNS(C)(=O)(O)OC(C)C(C)C, activation energy 54.2 ± 0.9 kcal/mol; ΔE 47.3 ± 0.9 kcal/mol
* C.CNS(=O)(=O)OC(C)C(C)C, activation energy 97.2 ± 0.8 kcal/mol; ΔE -5.5 ± 0.8 kcal/mol

* * *

From C/C(F)=C/O.O=C=C1CCO1
* C[C@](F)(C=O)C(=O)[C@H]1CCO1, activation energy 26.9 ± 0.8 kcal/mol; ΔE -48.9 ± 0.8 kcal/mol
* C=C(F)C(O)O/C=C1\CCO1, activation energy 32.7 ± 0.8 kcal/mol; ΔE -21.6 ± 0.8 kcal/mol

* * *

From FC1=NCC=C1.O=C=C/C=C/Cl
* O=C1C=C[C@H](Cl)[C@]2(F)C=CCN12, activation energy 15.1 ± 0.8 kcal/mol; ΔE -52.0 ± 0.8 kcal/mol
* O=C1C=C[C@H](Cl)[C@@H]2CN=C(F)[C@H]12, activation energy 19.5 ± 0.9 kcal/mol; ΔE -43.3 ± 0.8 kcal/mol
* O=C1C=C[C@H](Cl)[C@@H]2C(F)=NC[C@H]12, activation energy 22.4 ± 0.8 kcal/mol; ΔE -43.4 ± 0.8 kcal/mol
* O=C1C=C[C@H](Cl)[C@H]2C(F)=NC[C@@H]12, activation energy 22.9 ± 0.8 kcal/mol; ΔE -45.2 ± 0.8 kcal/mol

* * *

From CSCC(C)=O.O=C1SC1Br
* CSC[C@]1(C)OC(=S)[C@H](Br)O1, activation energy 24.9 ± 0.8 kcal/mol; ΔE -27.1 ± 0.8 kcal/mol
* CS/C=C(\C)O[C@]1(O)S[C@H]1Br, activation energy 32.8 ± 0.8 kcal/mol; ΔE -0.9 ± 0.8 kcal/mol
* CSCC(C)(O)OC1=C(Br)S1, activation energy 47.1 ± 0.8 kcal/mol; ΔE 31.3 ± 0.8 kcal/mol

* * *

From CCC1(N)NO1.Cn1[nH]nc(F)os1
* CCC1(N)ON1c1n[nH]n(C)so1.F, activation energy 94.7 ± 1.1 kcal/mol; ΔE -6.4 ± 1.0 kcal/mol

* * *

From O=C(S)NOCS
* OC(=S)NOCS, activation energy 30.1 ± 0.5 kcal/mol; ΔE 1.4 ± 0.5 kcal/mol
* NOCS.O=C=S, activation energy 35.1 ± 0.5 kcal/mol; ΔE -3.4 ± 0.5 kcal/mol
* OC1(S)NOCS1, activation energy 35.4 ± 0.5 kcal/mol; ΔE 8.8 ± 0.5 kcal/mol
* O/C(S)=N/OCS, activation energy 45.6 ± 0.5 kcal/mol; ΔE 5.4 ± 0.5 kcal/mol
* O=C=NOCS.S, activation energy 48.5 ± 0.5 kcal/mol; ΔE 25.2 ± 0.5 kcal/mol
* C=S.O=C(S)NO, activation energy 49.1 ± 0.5 kcal/mol; ΔE 19.1 ± 0.5 kcal/mol
* N=C(O)S.O=CS, activation energy 49.1 ± 0.5 kcal/mol; ΔE -24.5 ± 0.5 kcal/mol

* * *

From C=[N+](C)[O-].CCOS(C)(=O)=O
* CCOS1(C)(=O)OCN(C)O1, activation energy 38.4 ± 0.8 kcal/mol; ΔE 27.1 ± 0.8 kcal/mol
* CCOS(=O)(=O)CN(C)OC, activation energy 68.5 ± 0.9 kcal/mol; ΔE -6.0 ± 0.8 kcal/mol
* C=[N+]([O-])CS(C)(=O)(O)OCC, activation energy 76.4 ± 0.8 kcal/mol; ΔE 51.9 ± 0.8 kcal/mol
* C=NC.CCOS(=O)(=O)OC, activation energy 81.0 ± 0.8 kcal/mol; ΔE -28.4 ± 0.8 kcal/mol

* * *

From CC(=O)N1CNCC1CBr
* C=NCC(CBr)/N=C(/C)O, activation energy 47.1 ± 0.7 kcal/mol; ΔE 20.8 ± 0.7 kcal/mol
* C=NCC(CBr)NC(C)=O, activation energy 58.4 ± 0.7 kcal/mol; ΔE 6.5 ± 0.7 kcal/mol
* Br.C=C1CNCN1C(C)=O, activation energy 64.4 ± 0.7 kcal/mol; ΔE 19.2 ± 0.7 kcal/mol
* C/C(O)=N/CNC/C=C/Br, activation energy 68.4 ± 0.7 kcal/mol; ΔE 26.1 ± 0.7 kcal/mol
* C[C@]1(O)N2C[C@@H](CBr)N1C2, activation energy 95.9 ± 0.7 kcal/mol; ΔE 46.8 ± 0.7 kcal/mol

* * *

From C[C@H]1C[C@H]2C=C1OC2
* C[C@H]1C[C@@H]2C[C@@H]2C1=O, activation energy 17.4 ± 2.1 kcal/mol; ΔE -91.0 ± 2.0 kcal/mol
* C[C@H]1C[C@@H]2[CH-][O+]=C1C2, activation energy 29.9 ± 2.0 kcal/mol; ΔE -13.0 ± 2.0 kcal/mol

* * *

From C#N.CC(S)OS(C)(=O)=O
* CC(S)OS(C)(=O)(O)C#N, activation energy 53.8 ± 0.8 kcal/mol; ΔE 49.1 ± 0.7 kcal/mol
* C=S(=O)(OC=N)OC(C)S, activation energy 57.4 ± 0.7 kcal/mol; ΔE 44.0 ± 0.7 kcal/mol

* * *

From NC1(N)CCC=NC1
* N.N=C1CCC=NC1, activation energy 57.0 ± 0.6 kcal/mol; ΔE 13.6 ± 0.6 kcal/mol
* N[C@]12CC[C@H](NC1)N2, activation energy 62.2 ± 0.6 kcal/mol; ΔE 1.4 ± 0.6 kcal/mol
* C=NC1CCC1(N)N, activation energy 72.5 ± 0.6 kcal/mol; ΔE 24.0 ± 0.6 kcal/mol
* [C-]#[N+]CC(N)(N)CC, activation energy 88.7 ± 0.6 kcal/mol; ΔE 15.9 ± 0.6 kcal/mol

* * *

From CC1NN1CP.CCC(=S)CP
* CCC([S-])(CP)[NH+]1C(C)N1CP, activation energy 17.2 ± 0.9 kcal/mol; ΔE 9.9 ± 0.9 kcal/mol